[R]C1CO1 with ammonium: calculated barriers for 5 substituents R (gas phase, no zero-point energy; relative to the pair in contact; products in contact; lowest routes found; ±0.6 kcal/mol)

R = 4-methoxyphenyl: COc1ccc(C2CO2)cc1.[NH4+] → C[O+]=C1C=CC(=CCO)C=C1.N

| R | barrier (kcal/mol) | reaction energy (kcal/mol) |
|---|---|---|
| 4-methoxyphenyl | 5 | -3 |
| 4-aminophenyl | 7 | -5 |
| methylthio | 9 | +5 |
| acetamido | 17 | +12 |
| vinyl | 25 | +15 |